Easiest reactions found, calculated (gas phase, electronic energies; products apart; from a machine-learned potential, ±0.6 kcal/mol)

reaction, barrier, reaction energy (kcal/mol)
CC[C@]1(F)CN[C@H](O)C1>>CCC(F)(CN)CC=O  39.9  +7.9
CC[C@]1(F)CN[C@H](O)C1>>CCC1(F)CC=NC1.O  51.3  +10.0
CC[C@]1(F)CN[C@H](O)C1>>CCC1(F)C=CNC1.O  54.0  +15.4
CC[C@]1(F)CN[C@H](O)C1>>CCC1=CC(O)NC1.F  55.3  +15.6
CC[C@]1(F)CN[C@H](O)C1>>CCC1=CNC(O)C1.F  62.5  +14.2